Lowest calculated barriers found (electronic energies, gas phase; from a machine-learned potential)

**C=C/C=C(\N)C(=O)OC(F)(F)F**

| product | barrier (kcal/mol) | reaction energy (kcal/mol) | kind |
|---|---|---|---|
| C/C=C\C(=N)C(=O)OC(F)(F)F | 33 ± 1 | +6 ± 1 | [1,5] hydrogen shift |
| NC1(C(=O)OC(F)(F)F)C=CC1 | 57 ± 1 | +19 ± 1 | ring closure (ring of 4) |
| C=CC1N/C1=C(\O)OC(F)(F)F | 79 ± 2 | +57 ± 1 |  |

**C=C/C=C(\C(=O)C=O)C1CO1**

| product | barrier (kcal/mol) | reaction energy (kcal/mol) | kind |
|---|---|---|---|
| O=CC1=C(C2CO2)C=CCO1 | 25 ± 1 | -7 ± 1 | ring closure (ring of 6) |
| O=C=C(/C=C\CC=O)C1CO1 | 40 ± 1 | +2 ± 1 | [1,5] shift of a group |
| C=C=C/C(=C(\O)C=O)C1CO1 | 41 ± 1 | +10 ± 1 | [1,5] hydrogen shift |
| C=C/C=C(/C(C)=O)C(=O)C=O | 63 ± 2 | -30 ± 1 |  |
| C=CC1OCC(=O)/C1=C1\CO1 | 83 ± 2 | +5 ± 1 |  |